Calculated relative energies of isomers, kcal/mol (electronic energies, gas phase; best shapes found; machine-learned potential, ±0.6 kcal/mol)

C=C(C)/C(CN)=C(\C)Cl  0.0
CC1=C(CN)C(C)(Cl)C1  1.6
C=C(Cl)C(CN)=C(C)C  1.8
C/C(Cl)=C1/CNC1(C)C  5.9
C=C(C)[C@@]1([C@@H](C)Cl)CN1  9.6

CC(=N)C1(C(C)S)CC1  0.0
C/C(=N\S)[C@@H]1CC[C@@H]1C  5.7
C/C(NS)=C1\CCC1C  13.9